[1,3] hydrogen shift: 6 computed examples (gas phase, electronic energies; closed-shell steps only; ±0.6 kcal/mol)

(barrier, reaction energy; kcal/mol)
C=C(C)[BH2-]/[O+]=C1\CC1(S)Br>>C=C(C)BO[C@H]1C[C@@]1(S)Br  12.8  -60.5
C/C(=C\N)NN=C=N>>C/C(CN)=N\N=C=N  53.3  -10.2
COCCC([O-])(F)F>>COC[CH-]C(O)(F)F  56.6  42.5
C=NC(=C)C(Cl)C(C)=N>>C=NC(=C)/C(Cl)=C(/C)N  61.9  -0.8
CC#CC1=NC=C(N)CC1=O>>CC#CC1=NCC(=N)CC1=O  65.3  3.9
CSC(C)(N)CN=N>>CSC(C)(N)/C=N/N  65.6  -4.5